Calculated relative energies of isomers, kJ/mol (gas phase, no zero-point energy; best shapes found; ±2 kJ/mol)

CCN([SiH3])/C=C\N  0
CC/N=C\C(N)[SiH3]  67
CCN[C@@H]1N[C@H]1[SiH3]  114
CCNC([SiH2-])C=[NH2+]  159